Addition: 4 computed examples (gas phase, no zero-point energy; relative to the pair in contact; from a machine-learned potential)

barrier, reaction energy in kcal/mol
CC#[O+].O/C=C\CO | C=C=[O+]C(CO)CO | 42.2 ± 0.3 | 27.2 ± 0.3
CC#[O+].O/C=C/OC(F)(F)F | CC(=[OH+])O/C=C/OC(F)(F)F | 31.2 ± 0.8 | -18.2 ± 0.8
C=[N+]([O-])[O-].CC#CCOC(C)=O | CC#CCOC(C)([O-])C[N+](=O)[O-] | 9.8 ± 0.8 | 0.1 ± 0.8
CC#[O+].O/C=C/B(O)O | CC(=[OH+])O/C=C/B(O)O | 29.2 ± 0.6 | -18.9 ± 0.6